Ring closure (ring of 5): 7 computed examples (electronic energies, gas phase; ±0.6 kcal/mol)

reaction energy, barrier in kcal/mol
N#CCCC(=O)N=[N+]=[N-]>>N#CCCc1nnno1  15.1  20.0
CCOC#CO/C=C/OC>>CCOC1=[C-][O+]=CC1OC  12.7  35.0
[N-]=[N+]=NC(=O)CC(F)(F)F>>FC(F)(F)Cc1nnno1  13.6  18.4
[N-]=[N+]=NC(=O)CCF>>FCCc1nnno1  13.5  19.2
CCCC(=O)N=[N+]=[N-]>>CCCc1nnno1  12.7  17.9
[N-]=[N+]=NC(=O)CC(N)=O>>NC(=O)Cc1nnno1  13.9  19.4
[N-]=[N+]=NC(=O)CCCl>>ClCCc1nnno1  14.0  18.7